Computed reactions and their energies (gas phase, electronic energies; reactants and products apart; closed-shell steps only; from a machine-learned potential, ±0.7 kcal/mol)

C=CC(C)=C=C(SC)C(C)=S
→ C=C[C@]12C[C@H]1C(SC)=C(C)S2: ΔE -19.1 kcal/mol
→ C=CC(C)C#CC(C)=S.C=S: ΔE 34.3 kcal/mol

BC(O)C#C.O[C@H]1O[C@]1(Cl)Br
→ B[C@@H](O)/C=C/O[C@H]1O[C@]1(Cl)Br: ΔE -26.2 kcal/mol

C=C(C)CN.SN1CCCO1
→ CC(C)(CN)SN1CCCO1: ΔE -27.5 kcal/mol
→ C[C@H](CN)C[C@@H]1CCON1S: ΔE -22.8 kcal/mol

C1SCN2CC12.C=C1NC1=O
→ OC1=C(C[C@H]2SCN3C[C@@H]23)N1: ΔE 12.4 kcal/mol
→ OC1=C(C[C@H]2[C@@H]3CSCN32)N1: ΔE 8.4 kcal/mol

COC(N)C#N.S=CC1CN1
→ COC(N)=C=NSCC1CN1: ΔE 17.1 kcal/mol
→ COC(N)/C=N/S/C=C1\CN1: ΔE 13.2 kcal/mol

C/C=C/C(N)=C(\OC)OC#N
→ C/C=C/C(=N)C(=O)OC.[C-]#[NH+]: ΔE -2.9 kcal/mol

COC(O)(CN)CC(O)O
→ CO.NCC(=O)CC(O)O: ΔE 9.3 kcal/mol
→ COC(O)(CN)CC=O.O: ΔE 9.4 kcal/mol
→ CO/C(=C\C(O)O)CN.O: ΔE 23.1 kcal/mol
→ CO/C(=C/N)CC(O)O.O: ΔE 15.6 kcal/mol
→ CN.COC(=O)CC(O)O: ΔE -1.8 kcal/mol

CC#CSNS.OP1CNC1
→ CC#CSN(S)P(O)CNC: ΔE -31.3 kcal/mol
→ CC#CSN(S)CP(O)CN: ΔE -20.7 kcal/mol

C[C@H]1NC(=S)C[C@@]1(F)Br
→ Br.CC1NC(=S)C=C1F: ΔE 16.9 kcal/mol
→ CC1NC(=S)C=C1Br.F: ΔE 9.1 kcal/mol
→ C[C@H]1NC(S)=C[C@@]1(F)Br: ΔE 15.8 kcal/mol
→ CC1=C(Br)CC(=S)N1.F: ΔE 9.5 kcal/mol
→ C=CC(F)(Br)CC(=N)S: ΔE 27.6 kcal/mol
→ C[C@H]1NC(=S)[C@@H](Br)[C@H]1F: ΔE 4.2 kcal/mol
→ C=CC(F)(Br)CC(N)=S: ΔE 15.7 kcal/mol

CSC(N)OC=O
→ CSC=N.O=CO: ΔE 9.3 kcal/mol
→ CSC=O.NC=O: ΔE 1.8 kcal/mol
→ CS.N=COC=O: ΔE 18.5 kcal/mol
→ CS[C@H]1N[C@H](O)O1: ΔE 22.1 kcal/mol

C=C(C)SC1=NCCCO1
→ C=C(C)N1CCCOC1=S: ΔE -3.6 kcal/mol
→ C=C.C=NC(=O)SC(=C)C: ΔE 27.5 kcal/mol
→ C=C=C.S=C1NCCCO1: ΔE 28.2 kcal/mol
→ C=C1CC2(NCCCO2)S1: ΔE 5.8 kcal/mol
→ C=CC/N=C(\O)SC(=C)C: ΔE 13.1 kcal/mol

CC[C@H]1C[C@H](C)C(C)=N1
→ C=C.C[C@H]1CC=N[C@H]1C: ΔE 32.3 kcal/mol
→ C.CCC1=NC(C)=CC1: ΔE 15.9 kcal/mol
→ C/C=C/N=C(/C)C(C)C: ΔE 20.0 kcal/mol